Computed barriers and reaction energies (gas phase, no zero-point energy; products apart)

CC(C(SS)=[CH2:1])=[O:2] → CC1=C(SS)[CH2:1][O:2]1 (ring closure (ring of 4)): formed C1–O2; ΔE = 22.7 ± 0.5 kcal/mol, barrier 49.8 ± 0.5 kcal/mol

CC(=O)[C:2](=[CH2:1])[S:3][SH:4] → CC(=O)[CH:2]1[CH2:1][S:3]1=[S:4] (rearrangement): broken S4–H5; formed C1–S3, C2–H5; ΔE = 10.7 ± 0.5 kcal/mol, barrier 58.0 ± 2.1 kcal/mol

O=[C:1]1[O:2][N:3]2C[C:4]12Br → O=[C:1]=[C:4](Br)C[N:3]=[O:2] (rearrangement): broken C1–O2, N3–C4; ΔE = 10.4 ± 0.5 kcal/mol, barrier 36.0 ± 0.7 kcal/mol

O=[C:1]1[O:2][N:3]2C[C:4]12Br → Br[C:4]1=[N:3]C1.O=[C:1]=[O:2] (retro-[2+2] cycloaddition): broken C1–C4, O2–N3; ΔE = -41.7 ± 0.5 kcal/mol, barrier 38.5 ± 2.1 kcal/mol

O=C1O[N:1]2[CH2:2][C:3]12[Br:4] → O=C1O[N:1]=[C:3]1[CH2:2][Br:4] (rearrangement): broken N1–C2, C3–Br4; formed C2–Br4; ΔE = -14.4 ± 0.5 kcal/mol, barrier 43.3 ± 2.1 kcal/mol